Computed reactions, easiest found (gas phase, electronic energies; reactants and products apart; closed-shell steps only; from a machine-learned potential)

Reactions of COCO.c1c[nH]cn1

| product | barrier (kcal/mol) | reaction energy (kcal/mol) |
|---|---|---|
| COCOC1NC=CN1 | 41.2 ± 0.6 | 12.3 ± 0.6 |
| COCOC1CN=CN1 | 56.3 ± 0.6 | 2.0 ± 0.6 |
| CO[C@H](O)[C@H]1N=CCN1 | 72.9 ± 0.6 | 1.5 ± 0.6 |
| CO[C@H](O)[C@@H]1C=NCN1 | 74.3 ± 0.6 | 1.1 ± 0.6 |

Reactions of CO.P

| product | barrier (kcal/mol) | reaction energy (kcal/mol) |
|---|---|---|
| COP.[H][H] | 64.9 ± 0.2 | 5.2 ± 0.2 |
| C.OP | 92.5 ± 2.0 | -20.9 ± 0.2 |

Reactions of CC(=O)CC(=S)OCC#N

| product | barrier (kcal/mol) | reaction energy (kcal/mol) |
|---|---|---|
| C/C(O)=C/C(=S)OCC#N | 57.8 ± 0.7 | -4.3 ± 0.7 |
| CC1(O)CC(=S)OC=C=N1 | 61.3 ± 0.7 | 41.8 ± 0.7 |
| CC1=CC(=S)OCC(=N)O1 | 68.7 ± 0.8 | 7.7 ± 0.7 |
| CC(=O)C=C=S.N#CCO | 75.7 ± 0.7 | 26.5 ± 0.7 |
| CC(=O)CC([S-])/[O+]=C\C#N | 77.8 ± 0.7 | 56.0 ± 2.1 |
| C=C(O)CC(=S)OCC#N | 79.2 ± 0.7 | 11.7 ± 0.7 |
| CC(=O)CC=S.N#CC=O | 82.2 ± 0.7 | 27.4 ± 0.7 |

Reactions of CC(C)=CN1CC1

| product | barrier (kcal/mol) | reaction energy (kcal/mol) |
|---|---|---|
| C/C=N/C=C(C)C | 48.3 ± 2.1 | -23.9 ± 0.5 |
| C=C(C)/C=N/CC | 59.0 ± 0.5 | -21.4 ± 0.5 |

Reactions of C=COC(C)(OC)C(C)C

| product | barrier (kcal/mol) | reaction energy (kcal/mol) |
|---|---|---|
| CC=O.COC(C)=C(C)C | 45.5 ± 0.4 | 12.4 ± 0.4 |
| C=C(OC)C(C)C.CC=O | 45.5 ± 0.5 | 9.2 ± 0.4 |
| C=CO.COC(C)=C(C)C | 57.0 ± 0.4 | 21.7 ± 0.4 |
| C=COC(=C)C(C)C.CO | 74.9 ± 0.4 | 22.9 ± 0.4 |
| CC(=O)C(C)C.CCC=O | 78.3 ± 0.4 | -11.8 ± 0.4 |
| C#C.COC(C)(O)C(C)C | 88.3 ± 0.4 | 31.9 ± 0.4 |

Reactions of FC(F)(F)OCOC(=S)CCCl

| product | barrier (kcal/mol) | reaction energy (kcal/mol) |
|---|---|---|
| FC(F)(F)OCO/C(S)=C\CCl | 63.1 ± 0.8 | 17.0 ± 0.8 |
| C=O.FC(F)(F)OC(=S)CCCl | 64.2 ± 0.8 | 23.2 ± 0.8 |
| O=COC(F)(F)F.S=CCCCl | 76.0 ± 0.8 | 12.3 ± 0.8 |
| C=CC(=S)OCOC(F)(F)F.Cl | 79.0 ± 0.8 | 16.4 ± 0.8 |
| C=O.O=C(CCCl)SC(F)(F)F | 86.7 ± 0.8 | 20.4 ± 0.8 |